Computed reactions, easiest found (gas phase, no zero-point energy; reactants and products apart; ±3 kJ/mol)

reaction, barrier, reaction energy (kJ/mol)
CNC(N)=S.NC(=O)C(O)=S -> CNC(=N)S.NC(=O)C(O)=S | 89 | 54
CNC(N)=S.NC(=O)C(O)=S -> CNC(=N)SC(O)(S)C(N)=O | 107 | 30
CNC(N)=S.NC(=O)C(O)=S -> CN(C(N)=S)C(O)(S)C(N)=O | 140 | -6
CNC(N)=S.NC(=O)C(O)=S -> CN(S/C(O)=C(/N)O)C(N)=S | 176 | 88
O=C1C=C(B(O)O)C(=O)O1.O=[O+][O-] -> O=C1OC(=O)[C@@]2(B(O)O)OOO[C@@H]12 | 29 | -172
O=C1C=C(Br)C(=O)O1.O=CO -> O=COC1(O)OC(=O)C=C1Br | 62 | -6
O=C1C=C(Br)C(=O)O1.O=CO -> O=CO[C@@H]1C(=O)OC(=O)[C@H]1Br | 153 | -33
O=C1C=C(Br)C(=O)O1.O=CO -> O=COC(=O)/C=C(/Br)C(=O)O | 198 | 17
O=C1C=C(Br)C(=O)O1.O=CO -> O=COC(=O)/C(Br)=C\C(=O)O | 208 | 16
O=C1C=C(Br)C(=O)O1.O=CO -> O=COC1(Br)CC(=O)OC1=O | 256 | -35
CNC[SiH2]C.O=C1CONO1 -> C[SiH2]CN(C)C(=O)CONO | 81 | -60
CNC[SiH2]C.O=C1CONO1 -> CNC[SiH](C)NOCC(=O)O | 161 | -275